Ring closure (ring of 6): 4 computed examples (electronic energies, gas phase; closed-shell steps only; ±0.8 kcal/mol)

barrier, reaction energy in kcal/mol
CC/C(Cl)=C(/S)C=C=C=O → CCC1(Cl)OC#CC=C1S: 68.0, 57.4
C=C=C(C)/C=C(/Cl)CNCC → C=C1[C-](C)C=C(Cl)C[NH+]1CC: 25.2, 8.4
CC=C=C=C(C)/C=C/OC → CO[C@H]1C=C(C)C#C[C@@H]1C: 49.8, 21.3
C=NC(=C)/C(O)=C(/C)C(=C)C → C=NC1=C(O)C(C)=C(C)CC1: 32.1, -29.8